Retro-[4+2] cycloaddition: 12 computed examples (gas phase, electronic energies; closed-shell steps only; machine-learned potential, ±0.6 kcal/mol)

barrier in kcal/mol
C[C@@H]1CN=C([C@H](C)N)OC1 → C=CC.C=NC(=O)C(C)N: 52.9
OC1C=CSC=N1 → C#N.O/C=C/C=S: 35.5
N#CC1=NCC=CC1=O → C=CC=C=O.N#CC#N: 62.4
OC1C=CSC=N1 → C#C.O/C=N/C=S: 63.0
C=C1N[C@@H](C)N=C(C)[C@]1(F)Cl → C/C=N/C(C)=C(/F)Cl.C=C=N: 72.5
CC1=C=N[C@@H](Cl)C[C@H]1C → C=CC.CC#C/N=C\Cl: 47.7
CO[C@@]1(Cl)ON=C[C@@H](O)O1 → COC(=O)Cl.O=N/C=C/O: 39.8
CC1=C=N[C@@H](Cl)C[C@H]1C → C/C=C(\C)C#N.C=CCl: 23.4
CC1CCC=CS1 → C=CC.C=CC=S: 55.8
C/C=C/C1CCCN=N1 → C=C.C=N/N=C/C=C/C: 58.0
C[C@@]12C=C[C@@H]1CS2 → C=S.CC1=CC=C1: 63.0
C[C@@]1(C#N)CC(S)=CO[C@H]1N → C/C(C#N)=C\N.C=C(S)C=O: 41.7